[1,3] shift of a group, calculated reaction energy and barrier (gas phase, no zero-point energy; closed-shell steps only; from a machine-learned potential)

(reaction energy, barrier; kcal/mol)
O=N[C@@]1(F)N[C@@]1(F)S[SiH3] | FC1=NOC(F)(S[SiH3])N1 | -47.4 ± 0.6 | 24.9 ± 0.7
CC1=NC(F)C=N1 | CC1(F)N=CC=N1 | -1.6 ± 0.5 | 68.2 ± 0.6
C#CC1(Br)CNOCO1 | BrC=C=C1CNOCO1 | 1.2 ± 0.6 | 34.0 ± 0.7
FC(Cl)N=S | FS/N=C/Cl | -14.8 ± 2.0 | 50.8 ± 2.0
CC#COC(C)(C)Br | CC(=C=O)C(C)(C)Br | -35.9 ± 0.6 | 72.3 ± 2.1
CO/C(F)=C(/C)[SiH3] | CC(C)([SiH3])C(=O)F | -31.8 ± 0.5 | 53.3 ± 2.1
COC1C(C)=C1N | COC1(C)C=C1N | 0.2 ± 0.5 | 54.7 ± 0.5
C=C=C(CCl)C(=O)Cl | C=C(Cl)C(=C=O)CCl | -2.7 ± 0.6 | 35.5 ± 0.6
C[C@@H]1CO[C@H](N)S/C1=C\Cl | C[C@@H]1CO[C@H](N)[C@H](Cl)C1=S | -4.8 ± 0.7 | 33.3 ± 0.7
CO[C@@](C)(Cl)C(=O)[C@@H]([SiH3])P | COC(C)(Cl)/C(=C/P)O[SiH3] | -8.3 ± 0.7 | 34.5 ± 0.7
C#C[C@@H]1C[C@](C)(C=O)O1 | CC1(C=O)CC=C=CO1 | 4.4 ± 0.4 | 63.9 ± 0.4
CP(Cl)N(C=O)CN | CP(Cl)O/C=N/CN | 9.6 ± 0.6 | 36.2 ± 0.6
CNC#CC(C)O | CC=C=C(O)NC | -7.3 ± 0.5 | 62.5 ± 0.5
FC(Cl)N=S | F/C=N/SCl | -23.8 ± 2.0 | 38.6 ± 2.0
COC(=N)SC#N | CNC(=O)SC#N | -16.9 ± 0.5 | 58.0 ± 0.5
C=NC/C(OC)=C(/C)CC | C=NCC(=O)C(C)(C)CC | -22.8 ± 0.7 | 75.7 ± 2.1
C=C=C(CCl)C(=O)Cl | C=C(Cl)C(=C)C(=O)Cl | -10.8 ± 0.6 | 51.5 ± 0.6
C=C=C=CCCl | C=C=C(Cl)C=C | -8.8 ± 0.5 | 50.8 ± 2.0